Partners for CS(=O)(=O)CCBr: lowest calculated barriers found (electronic energies, gas phase; reactants and products apart; closed-shell steps only; machine-learned potential)

barrier and reaction energy in kcal/mol
N,N-dimethylvinylamine → C=CS(C)(=O)=O.CC(Br)N(C)C   26.1 ± 0.8   -2.1 ± 0.8
phosphaethene → CPOS(C)(=O)=CCBr   35.5 ± 0.6   6.3 ± 0.6
silane → C[SH](=O)(CCBr)O[SiH3]   42.4 ± 0.6   22.5 ± 0.6
formic acid → C=S(=O)(CCBr)OC(O)O   50.9 ± 0.7   47.6 ± 0.7
isoprene → C/C=C(/C)CC(Br)CS(C)(=O)=O   54.3 ± 2.2   -22.4 ± 0.8
hydrogen fluoride → CS(=O)O.FCCBr   73.0 ± 0.6   16.8 ± 0.6